Loss of carbon monoxide, calculated barrier (gas phase, no zero-point energy; closed-shell steps only; ±0.6 kcal/mol)

(barrier; kcal/mol)
O=C(O)[SiH]1CCCO1 → O[SiH]1CCCO1.[C-]#[O+]: 25.6
NCCC1=C2OC12 → C#CCCN.[C-]#[O+]: 30.3
C[C@@H]1C[Si@H](CN)C1=O → C[C@@H]1C[Si@@H]1CN.[C-]#[O+]: 43.6
CCC(C)(S)C(Cl)=C=O → CC[C@@]1(C)S[C@@H]1Cl.[C-]#[O+]: 49.5
CC1OCCP(=[NH2+])=C1[O-] → CCOCCP=N.[C-]#[O+]: 70.9
CC1(C(=O)Cl)CC1 → C=C(C)CCl.[C-]#[O+]: 72.5
CC(C)(C=O)C(=O)NC=S → CC(C)C(=O)NC=S.[C-]#[O+]: 73.7
CC1(C(=O)Cl)CC1 → CC1(Cl)CC1.[C-]#[O+]: 89.2
CCOC(=O)C(C)CS → CCOC(C)CS.[C-]#[O+]: 103.7